Computed reactions, easiest found (gas phase, no zero-point energy; reactants and products apart; machine-learned potential)

**CO/C=C/C=C\C=C\C(F)F**

| product | barrier (kJ/mol) | reaction energy (kJ/mol) | kind |
|---|---|---|---|
| CO[C@@H]1C=CC=C[C@@H]1C(F)F | 123 ± 3 | -56 ± 3 | ring closure (ring of 6) |
| COC/C=C\C=C=CC(F)F | 194 ± 3 | +92 ± 3 | [1,5] hydrogen shift |
| CO[C@@H]1C=CC=C[C@H]1C(F)F | 215 ± 9 | -56 ± 3 | ring closure (ring of 6) |
| CO/C=C/C=C\C=C=CF.F | 344 ± 3 | +153 ± 3 | loss of hydrogen fluoride |
| CO/C=C/C=C=C/C=C/F.F | 406 ± 3 | +149 ± 3 | loss of hydrogen fluoride |
| CO/C=C/C/C=C/C=C(F)F | 428 ± 3 | +41 ± 3 | [1,5] hydrogen shift |

**C=C1NC1(N)S.CC1=NOCO1**

| product | barrier (kJ/mol) | reaction energy (kJ/mol) | kind |
|---|---|---|---|
| C[C@@]1(CC2=N[C@]2(N)S)NOCO1 | 112 ± 4 | -73 ± 4 | addition |
| C=C1OCON1C[C@@H]1N[C@@]1(N)S | 189 ± 4 | -52 ± 4 | addition |
| C[C@@H]1OCON1CC1=N[C@@]1(N)S | 197 ± 4 | -30 ± 4 | addition |

**C/C=C1\N=C=CSC1N**

| product | barrier (kJ/mol) | reaction energy (kJ/mol) | kind |
|---|---|---|---|
| CC=C=CN.N#CC=S | 133 ± 3 | +44 ± 3 | retro-[4+2] cycloaddition |
| C=CC1=[NH+][C-]=CSC1N | 192 ± 4 | +47 ± 3 | [1,4] hydrogen shift |
| C=C[C@@]12N=C1CS[C@H]2N | 260 ± 3 | +19 ± 3 |  |
| C=CC1=NC=CSC1N | 267 ± 3 | -152 ± 3 | [1,5] hydrogen shift |